Addition: 25 computed examples (electronic energies, gas phase; relative to separate molecules; closed-shell steps only; from a machine-learned potential)

(barrier, reaction energy; kJ/mol)
C1=NN[SiH2]C1.O=C1SNC1=S | SC1=C(O[SiH]2CC=NN2)SN1 | 107 ± 3 | -135 ± 3
N=C(Cl)CF.N=C1C=COC1 | NC(Cl)(CF)Nc1ccoc1 | 108 ± 3 | -98 ± 3
C=C(Cl)CC=N.CC(N)(O)S | C=C(Cl)C[C@@H](N)S[C@@](C)(N)O | 112 ± 3 | -80 ± 3
N#CN1CC1N.N=C(N)CCO | N=C(CCO)NC(=N)N1CC1N | 117 ± 4 | -65 ± 4
NC1=CCOC1.O=C(F)N1OO1 | OC(F)(NC1=CCOC1)N1OO1 | 120 ± 4 | -63 ± 4
C=CNCF.C=NCC1NO1 | FCNCCC/N=C/C1NO1 | 124 ± 3 | -97 ± 3
C/C(N)=C(/S)Br.O=C1CN=CN1 | C=C(N)[C@@](S)(Br)[C@@H]1NCC(=O)N1 | 131 ± 4 | -33 ± 4
O/C=C/O.[CH2-][S+](C)C | C[S+](C)CC(O)[CH-]O | 131 ± 2 | +115 ± 2
NC(O)C(O)=S.[SiH3]C1CN1 | N[C@@H](O)[C@H](O)S[SiH2][C@@H]1CN1 | 146 ± 3 | -140 ± 3
C=C(Cl)CC=N.CC(N)(O)S | C=C(Cl)C[C@@H](N)O[C@](C)(N)S | 149 ± 3 | -63 ± 3
CC1=NC1CCl.CCCN=C=O | CC/C=N\C(=O)[C@@]1(C)N[C@@H]1CCl | 149 ± 4 | -76 ± 4
NC1=CCOC1.O=C(F)N1OO1 | N[C@@]1([C@](O)(F)N2OO2)C=COC1 | 151 ± 4 | -84 ± 4
CCC1=CC1O.NC(=O)c1nc(=S)oo1 | C/C=C1/[C@@H](O)[C@@H]1[C@](N)(O)c1nc(=S)oo1 | 157 ± 4 | -47 ± 4
C=C=NSCBr.CC1(O)CNO1 | C/C(=N/SCBr)OC1(C)CNO1 | 159 ± 4 | -138 ± 4
O=C(Br)C1CO1.ON1C=CC1 | ON1C=C[C@@H]1[C@](O)(Br)[C@H]1CO1 | 161 ± 3 | -69 ± 3
CC(O)C(=O)S.S=C/N=C\Br | C[C@@H](O)[C@](O)(S)[C@H](Br)N=C=S | 165 ± 3 | -97 ± 3
C=CC1N=C1C.O=C1C=NC1 | C=CC1=N[C@@]1(C)O[C@H]1C=NC1 | 168 ± 3 | -30 ± 3
CC1=C(Cl)PC1.O=COC1CN1 | CC1=CP[C@@]1(Cl)[C@H](O)O[C@@H]1CN1 | 186 ± 4 | -9 ± 4
CC1C(N)=C1P.CO[SiH](C)S | CO[Si@@H](C)S[C@@]1(P)[C@H](N)[C@@H]1C | 190 ± 9 | -143 ± 3
C=C=C/C=C/C.FC1OCN2[S+]3[CH-]C123 | C=C/C=C\C(C)C1(F)OCN2[S+]3[CH-]C231 | 191 ± 9 | -161 ± 4
C=C1OC2CN12.CN/C(C)=C\P | C/N=C(/C)[C@@H](P)[C@@]1(C)O[C@@H]2CN21 | 194 ± 4 | -101 ± 4
C#CC(O)O.OOC(O)CS | C=C(OOC(O)CS)C(O)O | 206 ± 3 | -154 ± 3
C1=CCN=CC1.C[Si]1(O)CC1 | C[Si]1(OC2CCC=NC2)CC1 | 235 ± 3 | -57 ± 3
CP(C)CS.O=c1oscc1O | CP(CS)CC1(O)OSC=C1O | 347 ± 4 | +24 ± 4
C#CCCNO.CCC(Br)N=O | C=C(CCNO)CCC(Br)N=O | 352 ± 4 | -144 ± 4